Loss of ammonia, calculated (electronic energies, gas phase; products apart; closed-shell steps only)

reaction energy, barrier in kJ/mol
- COC(C)C(N)(O)O → COC(C)C(=O)O.N: -2 ± 2, 144 ± 2
- N[C@]1(O)C(=C=O)O[C@@H]1F → N.O=C=C1OC(F)C1=O: 42 ± 3, 163 ± 3
- C[C@]1(ON)C[C@]1(C)Cl → C=C(Cl)CC(C)=O.N: -170 ± 2, 167 ± 9
- CC[C@H](Cl)[C@@H](N)O → CCC(Cl)C=O.N: 55 ± 2, 169 ± 2
- C/C(Cl)=C(/C)NN → C=C(Cl)C(C)=N.N: -54 ± 2, 208 ± 9
- N[C@H]1O[C@H](CC=O)C(S)=C1Cl → N.O=CCc1occ(Cl)c1S: 25 ± 3, 241 ± 3
- C=C(C)C(N)NCN → C=C(C)/C=N/CN.N: 36 ± 2, 250 ± 2
- CC[C@H](N=O)[C@@](C)(Cl)C(N)N → CC[C@H](N=O)[C@@](C)(Cl)C=N.N: 61 ± 3, 256 ± 3
- CC(=O)[C@H](O)[C@H](C)[C@H](C)N → C=C[C@@H](C)[C@@H](O)C(C)=O.N: 68 ± 3, 296 ± 3
- CSC(C)(N)C(N)=O → C=C(SC)C(N)=O.N: 83 ± 2, 311 ± 2
- C/C=C/N(N)C(C)CO → CC=C=NC(C)CO.N: -6 ± 3, 337 ± 3
- C#C[C@](C)(N)CO[C@@H](C)F → C#CC(=C)COC(C)F.N: 66 ± 3, 339 ± 3